Isomers, calculated energies in kcal/mol (electronic energies, gas phase; best shapes found; from a machine-learned potential, ±0.6 kcal/mol)

| isomer | energy |
|---|---|
| C/C(O)=C/C(C)=N/O | 0.0 |
| CC(=O)C/C(C)=N/O | 0.1 |
| C/C(O)=C\C(C)=N\O | 9.4 |
| CC(=O)/C=C(\C)NO | 9.7 |
| C=C(O)C/C(C)=N/O | 10.8 |
| CC(=O)C/C(C)=[NH+]/[O-] | 11.2 |
| CC(=O)CC(C)N=O | 16.9 |
| C=C1CC(C)(O)N1O | 26.4 |

| isomer | energy |
|---|---|
| Br[C@]12CO[C@H](C1)C2 | 0.0 |
| OCC1(Br)C=CC1 | 2.8 |
| C=COCC(=C)Br | 5.3 |
| CC1(Br)C[C]OC1 | 25.0 |

| isomer | energy |
|---|---|
| N#CCSC=O | 0.0 |
| N#CCOC=S | 13.2 |
| O=C1N[C]CS1 | 18.0 |
| O=C/N=C1/CS1 | 21.7 |
| S=COC1=NC1 | 54.0 |

| isomer | energy |
|---|---|
| NC(N)(CO)CCl | 0.0 |
| NC[C@@H](N)[C@H](O)Cl | 0.2 |
| NCC(N)(Cl)CO | 0.3 |

| isomer | energy |
|---|---|
| C=C(C#N)C(F)COC(C)=O | 0.0 |
| C[C@@]1(O)C=C(C#N)[C@@H](F)CO1 | 3.7 |
| CC(=O)/C=C(/C#N)C(F)CO | 11.2 |
| C[C@]12OC[C@H](F)[C@H](C#N)[C@H]1O2 | 18.1 |

| isomer | energy |
|---|---|
| OCC/C(CO)=N\O | 0.0 |
| OCC1(NO)CCO1 | 18.3 |
| O=NC(CO)CCO | 18.8 |

| isomer | energy |
|---|---|
| CC(C=O)[SiH2]N=C=C[SiH3] | 0.0 |
| C/C(=C/O)[SiH2]N=C=C[SiH3] | 6.0 |
| CC(C=O)[SiH2]NC#C[SiH3] | 11.4 |
| C[C@@H]1[SiH2]N=C=C([SiH3])[C@@H]1O | 14.1 |

| isomer | energy |
|---|---|
| CN(C)C/C=N/O | 0.0 |
| CN(C)/C=C/NO | 10.8 |
| CN(C)CCN=O | 16.2 |

| isomer | energy |
|---|---|
| CCC/C=N/C(=C\Cl)PC | 0.0 |
| C=C(/N=C/CCCCl)PC | 1.2 |
| CCC/C=N/C(=C/Cl)PC | 2.0 |
| C/P=C(\CCl)NC1CCC1 | 5.7 |
| CP/C(CCl)=N/C1CCC1 | 9.7 |

| isomer | energy |
|---|---|
| C=C(C)CC1=NOCCC1 | 0.0 |
| C=CC/C(CC(=C)C)=N\O | 8.9 |
| C=C(C)C[C@@]1(N=O)C[C@@H]1C | 29.0 |